C#CCCl with 6 partners: lowest calculated barriers found (electronic energies, gas phase; relative to the pair in contact; products in contact; from a machine-learned potential, ±0.018 eV)

methanethiolate: C#CCSC.[Cl-], barrier 0.20 eV, ΔE -1.36 eV
fluoride: [CH-]=C(F)CCl, barrier 0.44 eV, ΔE 0.40 eV
cyanide: C#N.[C-]#CCCl, barrier 0.45 eV, ΔE 0.39 eV
acetate: C#CCOC(C)=O.[Cl-], barrier 0.61 eV, ΔE -0.47 eV
borohydride: B.C#CC.[Cl-], barrier 0.73 eV, ΔE -0.63 eV
methaniminium: [NH3+]CC=C=CCl, barrier 0.94 eV, ΔE -0.77 eV